Calculated relative energies of isomers, kJ/mol (electronic energies, gas phase; best shapes found)

isomer,energy
CC(=N)/C(C)=C(\C)O[SiH3],0
C=C(O[SiH3])/C(C)=C(/C)N,8 ± 3
CC1=C(O[SiH3])CC1(C)N,46 ± 3

isomer,energy
CC(O)CC(N)=O,0
CC(O)CC(=N)O,58 ± 2
CC(O)/C=C(\N)O,106 ± 2
C[C@@H]1C[C@](N)(O)O1,109 ± 2

isomer,energy
C=C1OCCCOC1N,0
CC1(OCCCO)C=N1,113 ± 3
C[C@@]12N[C@H]1OCCCO2,138 ± 3

isomer,energy
C[C@@H]1C[C@H](C(=O)F)CO1,0
C/C=C/C(CO)C(=O)F,45 ± 3
CC[C@@H]1OC[C@@H]1C(=O)F,82 ± 3
C/C=C/[C@@H]1CO[C@]1(O)F,112 ± 3

isomer,energy
Cl[C@@H]1NC[C@@H]2CS[C@H]1O2,0
C[C@@H]1CS[C@](O)(Cl)C=N1,23 ± 3
OC1SCCCN=C1Cl,33 ± 3
O[C@@H]1SC[C@H]2CN2[C@H]1Cl,108 ± 3
O=C[C@H](Cl)N1C[C@@H]1CS,131 ± 3
O/C=C(\Cl)N1CC1CS,165 ± 3

isomer,energy
C=CC(O)(C=C)CC,0
C=C[C@@]1(CC)O[C@@H]1C,25 ± 1
CC[C@@]1(O)[C@@H]2CC[C@@H]21,44 ± 1

isomer,energy
C[C@@H](CN)[C@H]1CS1,0
C=C(S)C(C)CN,8 ± 2
C/C(=C\CS)CN,12 ± 2
CC(/C=C/S)CN,13 ± 2
CC(/C=C\S)CN,18 ± 2
C[C@H]1C[NH2+]C[C@H]1[S-],48 ± 2

isomer,energy
CC(=O)CC(C)=C=O,0
CC1=CC(C)(O)C1=O,36 ± 1
CC(=C=O)/C=C(\C)O,38 ± 1
C[C@@H]1C(=O)[C@@]2(C)O[C@@H]12,105 ± 1

isomer,energy
C=C(C(=O)Cl)/C(Cl)=C\N,0
N/C=C(/Cl)C(=C=O)CCl,37 ± 3
N=C/C(Cl)=C(\C=O)CCl,37 ± 3
NC1C(=O)C(CCl)=C1Cl,46 ± 3
NC=C=C(CCl)C(=O)Cl,53 ± 3
N=C[C@@]1(Cl)C(=O)[C@@H]1CCl,133 ± 3

isomer,energy
N#C/C=C\C1=CCOC=C1,0
N=C=C=CC1=CCOC=C1,155 ± 3
C=C/C(C=C=C=N)=C\C=O,181 ± 3